Calculated reactions, lowest barriers found (gas phase, electronic energies; products apart; closed-shell steps only; from a machine-learned potential)

reaction, barrier, reaction energy (kcal/mol)
CNC(C)(F)CC1=NC1 -> CN/C(C)=C\C1=NC1.F | 32 ± 1 | 7 ± 1
CNC(C)(F)CC1=NC1 -> C=C(CC1=NC1)NC.F | 37 ± 1 | 18 ± 1
CNC(C)(F)CC1=NC1 -> C/N=C(\C)CC1=NC1.F | 37 ± 1 | 15 ± 1
CNC(C)(F)CC1=NC1 -> C/N=C(/C)CC1=NC1.F | 44 ± 1 | 16 ± 1
CNC(C)(F)CC1=NC1 -> C/N=C(/C)F.C=C1CN1 | 49 ± 1 | 25 ± 1
C=C(CO/C=C/CC(=O)O)C(F)F -> C=C(CC(C=O)CC(=O)O)C(F)F | 29 ± 1 | -19 ± 1
C=C(CO/C=C/CC(=O)O)C(F)F -> C=C(C)C(F)F.O=C=CCC(=O)O | 51 ± 1 | 2 ± 1
C=C(CO/C=C/CC(=O)O)C(F)F -> C=CCOCC(=C)C(F)F.O=C=O | 54 ± 1 | -1 ± 1
C=C(CO/C=C/CC(=O)O)C(F)F -> C=C(CO[C@@H]1C=C[C@H](O)O1)C(F)F | 72 ± 1 | 13 ± 1
C=C(CO/C=C/CC(=O)O)C(F)F -> C=C(CO/C=C/C=C=O)C(F)F.O | 76 ± 1 | 35 ± 1
C=C(CO/C=C/CC(=O)O)C(F)F -> C=C(COC/C=C/C(=O)O)C(F)F | 77 ± 1 | 0 ± 1
CC1=NNC2(NO2)O1 -> Cc1n[nH+]c(N[O-])o1 | 26 ± 1 | 1 ± 1
CC1=NNC2(NO2)O1 -> CC(=O)N=N.N=C=O | 42 ± 2 | -34 ± 1
CC1=NNC2(NO2)O1 -> Cc1n[nH]/c(=N/O)o1 | 51 ± 1 | -15 ± 1
CO[C@]1([SiH3])[C@H](C)N[C@@H](C)[C@@H]1N -> CO[C@@]1([SiH3])[C-](N)[C@H](C)[NH2+][C@H]1C | 71 ± 1 | 63 ± 1
CO[C@]1([SiH3])[C@H](C)N[C@@H](C)[C@@H]1N -> C=C[C@@]([SiH3])(OC)[C@@H](N)[C@H](C)N | 78 ± 1 | 15 ± 1
CO[C@]1([SiH3])[C@H](C)N[C@@H](C)[C@@H]1N -> C.C[C@@H]1N[C@@H](C)[C@H](N)C(=O)[SiH2]1 | 82 ± 1 | -5 ± 1
CO[C@]1([SiH3])[C@H](C)N[C@@H](C)[C@@H]1N -> CCN[C@@H](C)[C@]([SiH3])(C=N)OC | 96 ± 1 | 15 ± 1
CO[C@]1([SiH3])[C@H](C)N[C@@H](C)[C@@H]1N -> CO[C@H]([SiH3])[C@H](C)N[C@@H](C)C=N | 98 ± 1 | 13 ± 1
CO[C@]1([SiH3])[C@H](C)N[C@@H](C)[C@@H]1N -> C/C=N\[C@@H](C)[C@H](N)[C@H]([SiH3])OC | 104 ± 1 | 11 ± 1